Calculated reactions and barriers (electronic energies, gas phase; products apart; ±0.03 eV)

CCC(C)(Cl)N(C)/[N:1]=C/[SH:2] → CCC(C)(Cl)N(C)[NH:1]C=[S:2] ([1,3] hydrogen shift): broken S2–H3; formed N1–H3; barrier 1.39 eV, energy change -0.34 eV

CCC(C)(Cl)[N:1](C)/N=[CH:2]/S → CCC(C)(Cl)[NH+:1](C)/N=[C-:2]/S ([1,3] hydrogen shift): broken C2–H3; formed N1–H3; barrier 2.17 eV, energy change +1.72 eV

C[CH2:1][C:2](C)(Cl)[N:3](C)/N=[CH:4]/S → C/[CH:1]=[C:2](\C)Cl.C/[N:3]=N/[CH2:4]S (fragmentation): broken C1–H5, C2–N3; formed C4–H5; barrier 2.72 eV, energy change +1.03 eV

CC[C:1](Cl)([CH3:2])[N:3](C)/N=[CH:4]/S → C/[N:3]=N/[CH2:4]S.CC[C:1](Cl)=[CH2:2] (fragmentation): broken C1–N3, C2–H5; formed C4–H5; barrier 2.94 eV, energy change +1.08 eV

C[CH2:1][C:2](C)(Cl)[N:3](C)/N=C/S → C/[CH:1]=[C:2](\C)Cl.C[NH:3]/N=C/S (fragmentation): broken C1–H4, C2–N3; formed N3–H4; barrier 3.37 eV, energy change +1.01 eV